CC(=O)/C=C/O with 15 partners: lowest computed barriers found (gas phase, no zero-point energy; relative to separate molecules)

barrier and reaction energy in kJ/mol
hydrogen sulfide → CC(O)(S)/C=C/O   141 ± 2   -16 ± 2
boron trifluoride → CC(=O)[C@H](B(F)F)[C@H](O)F   126 ± 3   70 ± 3
nitrone → CC(=O)[C@H]1ON(C)C[C@@H]1O   47 ± 3   -109 ± 3
methyl vinyl ether → COCCC(C=O)C(C)=O   149 ± 2   -100 ± 2
water → C/C(O)=C/C(O)O   88 ± 1   -33 ± 1
formonitrile oxide → CC(=O)[C@H]1C=NO[C@@H]1O   49 ± 3   -185 ± 3
1-methoxybutadiene → CO/C=C\[C@H]1COC(C)=C[C@@H]1O   117 ± 2   -82 ± 2
N,N-dimethylvinylamine → CC1=C[C@H](O)[C@@H](N(C)C)CO1   131 ± 3   -70 ± 3
diazomethane → CC(=O)[C@H]1N=NC[C@@H]1O   48 ± 3   -125 ± 3
imidazole → CC1=C[C@H](O)[C@@H]2N=CN[C@@H]2O1   118 ± 3   -25 ± 3
methanethiol → CSC(O)CC(C)=O   179 ± 2   -85 ± 2
trimethylphosphine → C/C(O)=C/C(O)CP(C)C   203 ± 3   -46 ± 3
pyrrole → CC(=O)[C@H](C=O)[C@H]1CC=CN1   102 ± 3   -13 ± 3
methyl hydroperoxide → COOC(O)/C=C(/C)O   67 ± 2   -54 ± 2
formic acid → CC(=O)CC(O)OC=O   120 ± 2   -72 ± 2